Easiest reactions found, calculated (gas phase, no zero-point energy; reactants and products apart; closed-shell steps only)

# CC(C)(C)COC=C1C=CC(=[NH2+])C=C1
→ CC(C)(C)C[OH+][C]c1ccc(N)cc1: Ea = 4.39 ± 0.04 eV; ΔE +3.25 ± 0.04 eV  ([1,2] hydrogen shift)
# O=C1CC=C(Cl)CC1
→ OC1=CC=C(Cl)CC1: Ea = 2.87 ± 0.02 eV; ΔE +0.31 ± 0.02 eV  ([1,3] hydrogen shift)
→ OC1=CCC(Cl)=CC1: Ea = 2.96 ± 0.03 eV; ΔE +0.31 ± 0.02 eV  ([1,3] hydrogen shift)
→ O=C1C[C@H]2[C@@H](Cl)C[C@@H]12: Ea = 3.55 ± 0.09 eV; ΔE +1.21 ± 0.02 eV
→ CC/C(Cl)=C\C=C=O: Ea = 3.77 ± 0.02 eV; ΔE +0.95 ± 0.02 eV
→ Cl.O=C1CC=C=CC1: Ea = 3.90 ± 0.03 eV; ΔE +2.54 ± 0.02 eV  (loss of hydrogen chloride)
→ Cl.O=C1CC#CCC1: Ea = 4.01 ± 0.02 eV; ΔE +2.96 ± 0.02 eV  (loss of hydrogen chloride)
→ O=C1CC=C(CCl)C1: Ea = 4.08 ± 0.02 eV; ΔE +0.10 ± 0.02 eV
# CC1=C=NN[SiH]1C
→ C[Si@H]1N[C@]1(C)C#N: Ea = 0.73 ± 0.09 eV; ΔE -2.18 ± 0.02 eV  ([1,3] shift of a group)
→ CC(C#N)[Si](C)=N: Ea = 1.52 ± 0.02 eV; ΔE -2.47 ± 0.02 eV
# Cc1o[nH]soc1F.S/C(=C/Cl)[C-]1C2O[S+]12
→ C[C@]12ONSO[C@@]1(F)[C@H](Cl)C(S)=C1SO[C@H]12: Ea = 1.57 ± 0.05 eV; ΔE -1.65 ± 0.05 eV
# C[C@H]1C[C@](O)(P)[C@H]1N
→ C[C@H]1C=C(P)[C@H]1N.O: Ea = 3.11 ± 0.02 eV; ΔE +0.78 ± 0.02 eV  (loss of water)
→ CC(C)C(N)C(=O)P: Ea = 3.34 ± 0.02 eV; ΔE -0.55 ± 0.02 eV
→ CC(C=N)CC#[PH2].O: Ea = 3.36 ± 0.03 eV; ΔE +2.82 ± 0.02 eV  (loss of water)
→ CCCC(O)(P)C=N: Ea = 3.92 ± 0.02 eV; ΔE -0.14 ± 0.02 eV
# NC1(N=S)ON2N3[BH-]1[S+]23
→ NC1=NS[S+]2[BH-]1N2N=O: Ea = 0.12 ± 0.09 eV; ΔE -2.60 ± 0.09 eV
→ [NH2+]=C1ON2SN2BN1[S-]: Ea = 0.47 ± 0.09 eV; ΔE -1.58 ± 0.09 eV
# CO/C(=C(/N)F)C(C)(C)Br
→ Br.COC(C(=N)F)=C(C)C: Ea = 0.38 ± 0.03 eV; ΔE +0.33 ± 0.03 eV  (loss of hydrogen bromide)
→ COC(=C=N)C(C)(C)Br.F: Ea = 2.36 ± 0.03 eV; ΔE +0.85 ± 0.03 eV  (loss of hydrogen fluoride)
→ C.CO/C(C(=N)F)=C(\C)Br: Ea = 3.22 ± 0.03 eV; ΔE +0.56 ± 0.03 eV  (loss of methane)
# CSC(C)[SiH3].NCC1=CN1N
→ CSC(C)[SiH2][N+]1(N)C[C-]1CN: Ea = 1.07 ± 0.04 eV; ΔE -0.98 ± 0.03 eV  (addition)
# C=C(/C(S)=C(/N)F)C(C)O
→ C/C(=C(\[S-])C(=[NH2+])F)C(C)O: Ea = 1.43 ± 0.03 eV; ΔE +0.35 ± 0.03 eV  ([1,4] hydrogen shift)
→ C=C(C(S)=C=N)C(C)O.F: Ea = 2.53 ± 0.03 eV; ΔE +0.87 ± 0.03 eV  (loss of hydrogen fluoride)
# C=CC(C=O)(OC)C(=C)C
→ C=C(C)/C(C=O)=C\C.C=O: Ea = 1.90 ± 0.02 eV; ΔE +0.02 ± 0.02 eV  (loss of formaldehyde)
→ C#C.COC(C=O)=C(C)C: Ea = 3.00 ± 0.02 eV; ΔE +1.40 ± 0.02 eV  (loss of acetylene)
→ C=C1CCCC1(C=O)OC: Ea = 3.02 ± 0.09 eV; ΔE -0.80 ± 0.02 eV
→ C=CC1(OC)COCC1=C: Ea = 3.36 ± 0.09 eV; ΔE +0.13 ± 0.02 eV
# NNC1CC(=S)CNO1
→ NN[C@H]1C[C@@]2(S)CN2O1: Ea = 2.06 ± 0.03 eV; ΔE +0.64 ± 0.03 eV
→ N/N=C/CC(=S)CNO: Ea = 2.48 ± 0.03 eV; ΔE +0.19 ± 0.03 eV
→ N=CC(=S)CC(O)NN: Ea = 2.55 ± 0.03 eV; ΔE -1.20 ± 0.03 eV
→ N/N=C\CC(=S)CNO: Ea = 2.59 ± 0.03 eV; ΔE +0.28 ± 0.03 eV
→ NNC1C=C(S)CNO1: Ea = 2.70 ± 0.03 eV; ΔE +0.10 ± 0.03 eV  ([1,3] hydrogen shift)
→ NNC1CC(S)=CNO1: Ea = 2.77 ± 0.03 eV; ΔE +0.01 ± 0.03 eV  ([1,3] hydrogen shift)
# COC(C)C#N.OCC[SiH3]
→ COC(C)C(=N)OCC[SiH3]: Ea = 2.26 ± 0.03 eV; ΔE -0.68 ± 0.03 eV  (addition)
→ C.CC(C#N)O[SiH2]CCO: Ea = 2.91 ± 0.03 eV; ΔE -1.91 ± 0.03 eV